Calculated barriers (gas phase, no zero-point energy; ±3 kJ/mol)

reactant: CCC=C=C(C)SCC
product: CC#CCCC.CC=S
barrier: 180 kJ/mol

reactant: CCC=C=C(C)SCC
product: C=C.CC/C=C\C(C)=S
barrier: 190 kJ/mol

reactant: CCC=C=C(C)SCC
product: C=C.CC/C=C/C(C)=S
barrier: 192 kJ/mol